Calculated relative energies of isomers, kJ/mol (gas phase, no zero-point energy; best shapes found; machine-learned potential, ±3 kJ/mol)

isomer,energy
C/N=N/CC1(C)C=CSN1,0
CN/N=C/C1(C)C=CSN1,2
CN/N=C/C(C=S)C(C)=N,8
C/N=[N+]1\[CH-][C@@]2(C)NSC[C@@H]12,72
CN/N=C/C1(C)CC=S=N1,76

---

isomer,energy
C=C(C#N)C(=O)NCSO,0
C=C1C(=N)N(CSO)C1=O,58
C=C(C#N)C(=O)NC[SH]=O,63
C=C(C#N)/C(O)=N/CSO,68
C=C(C#N)C1(O)NCSO1,74
C/C(C#N)=C([O-])\[NH+]=C\SO,130